Calculated barriers (gas phase, no zero-point energy; relative to separate molecules; closed-shell steps only; machine-learned potential, ±0.6 kcal/mol)

reaction, barrier (kcal/mol)
O=C[C@@H](O)[C@@H](O)B(O)O -> O=C/C=C/O.OB(O)O | 40.4
O=C[C@@H](O)[C@@H](O)B(O)O -> O/C=C\O.O=CB(O)O | 41.9
O=C[C@@H](O)[C@@H](O)B(O)O -> OB1O[C@@H](O)[C@@H](O)[C@H]1O | 45.9
O=C[C@@H](O)[C@@H](O)B(O)O -> OB(O)[C@@H]1O[C@@H](O)[C@H]1O | 56.5
O=C[C@@H](O)[C@@H](O)B(O)O -> O.O=C/C(O)=C/B(O)O | 65.4
O=C[C@@H](O)[C@@H](O)B(O)O -> O.O=C/C=C(\O)B(O)O | 70.7
O=C[C@@H](O)[C@@H](O)B(O)O -> O/C=C(/O)C(O)B(O)O | 82.4
C=C(C)C(N)O/N=C\F -> C/C(=C\N)CC(F)N=O | 33.6
C=C(C)C(N)O/N=C\F -> C=C(C)C1NC=NO1.F | 35.6
C=C(C)C(N)O/N=C\F -> C=C(C)C=N.O/N=C\F | 46.0
C=C(C)C(N)O/N=C\F -> C=C(C)C=N.O=NCF | 54.0
C=C(C)C(N)O/N=C\F -> C=C1CN(CF)OC1N | 68.6
COC1OC1=S.NCN/N=C/Cl -> CO[C@@H]1O[C@H]1S[C@@H](Cl)/N=N/CN | 24.6
CCCC(N)(Cl)CO -> CC/C=C(\N)CO.Cl | 22.2
CCCC(N)(Cl)CO -> CC/C=C(/N)CO.Cl | 25.0
CCCC(N)(Cl)CO -> CCC/C(N)=C\O.Cl | 25.1
C[SiH2]CN(C)SC(C)OSC -> C=NC.C[SiH2]SC(C)OSC | 62.2
C[SiH2]CN(C)SC(C)OSC -> C[SiH-]C[NH+](C)SC(C)OSC | 63.0
C[SiH2]CN(C)SC(C)OSC -> C=COSC.C[SiH2]CN(C)S | 74.2
CP(C)[C@@H](O)[C@H](O)C=O -> CP(C)C=O.O/C=C\O | 38.5
CP(C)[C@@H](O)[C@H](O)C=O -> CP(C)[C@H]1O[C@@H](O)[C@H]1O | 51.3
CP(C)[C@@H](O)[C@H](O)C=O -> CP(C)C(O)/C(O)=C\O | 73.9
CP(C)[C@@H](O)[C@H](O)C=O -> CP(C)C(O)C=C=O.O | 91.1